Loss of ethane, calculated barrier and reaction energy (gas phase, no zero-point energy; products apart; closed-shell steps only; ±3 kJ/mol)

barrier, reaction energy in kJ/mol
- CCC(O)(CO)N(C)C → CC.CN(C)C(=O)CO: 307, -32
- CCC(/C=C(/C)NPBr)CO → CC.CC(/C=C/CO)=N\PBr: 313, 120
- CC[C@@](C)(O)[C@@](C)(O)NC → CC.CNC(C)(O)C(C)=O: 347, 27
- CCC(=O)NC[SiH2]N → CC.N[SiH2]CN=C=O: 381, 92
- CCC(C)(O)/C(=C/O)CCP → CC.CC(=O)/C(=C/O)CCP: 347, 16
- CC/C(O)=C(\N)C(C)(C)C=N → CC.CC(C)(C=N)C(N)=C=O: 386, 76